Computed reactant, transition state and product (gas phase, electronic energies; ±0.7 kcal/mol)

COP(OC)OCC(N)=O → COP(OC)OCC(=N)O ([1,3] hydrogen shift)

Reactant (Å):
C -1.301 -0.856 0.255
O -0.294 -0.733 1.237
P 1.224 -0.345 0.854
O 1.454 -1.494 -0.272
C 2.699 -1.468 -0.964
O 1.057 0.889 -0.190
C 1.023 2.210 0.364
C -2.326 0.258 0.402
N -3.545 -0.044 -0.122
O -2.065 1.339 0.884
H -1.775 -1.831 0.373
H -0.884 -0.798 -0.752
H 2.705 -0.670 -1.705
H 3.530 -1.319 -0.271
H 2.813 -2.428 -1.455
H 1.347 2.890 -0.417
H 1.703 2.288 1.214
H 0.011 2.448 0.680
H -3.794 -0.984 -0.364
H -4.270 0.645 -0.046

Transition state (Å), 46.4 kcal/mol above it:
C -1.281 -0.959 0.168
O -0.322 -0.761 1.192
P 1.198 -0.331 0.853
O 1.497 -1.484 -0.250
C 2.761 -1.423 -0.908
O 1.020 0.885 -0.210
C 0.910 2.209 0.327
C -2.394 0.032 0.289
N -3.646 -0.117 -0.042
O -2.242 1.239 0.701
H -1.674 -1.970 0.251
H -0.835 -0.841 -0.821
H 2.767 -0.622 -1.643
H 3.567 -1.261 -0.189
H 2.910 -2.378 -1.400
H 1.220 2.895 -0.456
H 1.564 2.330 1.192
H -0.120 2.406 0.613
H -4.066 -0.981 -0.347
H -3.519 1.127 0.387

Product (Å), at +11.8 kcal/mol:
C -1.348 -0.768 -0.043
O -0.442 -0.637 1.051
P 1.126 -0.350 0.812
O 1.402 -1.520 -0.276
C 2.708 -1.566 -0.845
O 1.118 0.882 -0.255
C 0.998 2.199 0.288
C -2.606 -0.009 0.267
N -3.797 -0.440 0.271
O -2.358 1.291 0.524
H -1.579 -1.820 -0.191
H -0.906 -0.363 -0.953
H 2.813 -0.796 -1.608
H 3.473 -1.422 -0.080
H 2.829 -2.548 -1.291
H 1.333 2.891 -0.479
H 1.624 2.313 1.175
H -0.039 2.405 0.544
H -3.820 -1.435 0.075
H -3.213 1.691 0.718

Changing bonds at start, saddle and product (Å; atoms numbered as listed): N9-H20 1.00, 1.32, 2.25; O10-H20 2.49, 1.32, 0.96